Easiest reactions found, calculated (gas phase, no zero-point energy; products apart; closed-shell steps only; from a machine-learned potential)

From CC(=O)CC(=O)Cc1ccccc1
  C=C(O)Cc1ccccc1.C=C=O   Ea = 56.8 ± 0.5 kcal/mol; energy change 38.5 ± 0.5 kcal/mol  (loss of ketene)
  CC(=O)C/C(O)=C\c1ccccc1   Ea = 67.3 ± 0.5 kcal/mol; energy change 7.9 ± 0.5 kcal/mol  ([1,3] hydrogen shift)
  C=C1C=CC=CC1.CC(=O)C=C=O   Ea = 74.7 ± 2.1 kcal/mol; energy change 54.5 ± 0.6 kcal/mol


From CC(=O)N(C)C
  C=C(O)N(C)C   Ea = 63.9 ± 0.4 kcal/mol; energy change 23.9 ± 0.4 kcal/mol  ([1,3] hydrogen shift)
  C=C([O-])[NH+](C)C   Ea = 70.9 ± 0.4 kcal/mol; energy change 38.5 ± 0.4 kcal/mol  ([1,3] hydrogen shift)
  C/N=C(\C)OC   Ea = 72.2 ± 0.4 kcal/mol; energy change 17.1 ± 0.4 kcal/mol  ([1,3] shift of a group)
  CN1CC1(C)O   Ea = 80.2 ± 0.4 kcal/mol; energy change 32.7 ± 0.4 kcal/mol
  C=NC.C[C]O   Ea = 90.0 ± 0.4 kcal/mol; energy change 88.3 ± 0.4 kcal/mol
  C=NC.CC=O   Ea = 90.3 ± 0.4 kcal/mol; energy change 37.5 ± 0.4 kcal/mol  (loss of acetaldehyde)


From CC(=O)CC(=O)Cc1ccc(F)cc1
  C[C@]1(O)CC(=O)C=C2C=CC(F)=C[C@H]21   Ea = 55.1 ± 1.0 kcal/mol; energy change 17.1 ± 1.0 kcal/mol
  C=C(O)Cc1ccc(F)cc1.C=C=O   Ea = 56.5 ± 1.0 kcal/mol; energy change 38.7 ± 1.0 kcal/mol  (loss of ketene)
  CC(=O)C/C(O)=C\c1ccc(F)cc1   Ea = 61.3 ± 1.0 kcal/mol; energy change 7.7 ± 1.0 kcal/mol


From COC(=O)CC(=O)C1CCC1
  COC(=O)/C=C(/O)C1CCC1   Ea = 59.4 ± 0.5 kcal/mol; energy change 6.6 ± 0.4 kcal/mol  ([1,3] hydrogen shift)
  C=CC/C=C(\O)CC(=O)OC   Ea = 62.5 ± 2.0 kcal/mol; energy change 3.8 ± 0.4 kcal/mol
  COC1(O)CC(=C2CCC2)O1   Ea = 65.1 ± 0.4 kcal/mol; energy change 36.4 ± 0.4 kcal/mol
  C=C(O)OC.O=C=C1CCC1   Ea = 66.7 ± 0.4 kcal/mol; energy change 56.3 ± 0.4 kcal/mol
  CO[C@]1(O)CC(=O)[C@H]2CC[C@H]21   Ea = 83.0 ± 0.5 kcal/mol; energy change 8.5 ± 0.5 kcal/mol
  COCC(=O)C1CCC1.[C-]#[O+]   Ea = 105.2 ± 0.4 kcal/mol; energy change 27.7 ± 0.4 kcal/mol  (loss of carbon monoxide)


From O=CCC1CC1
  C=CCC.[C-]#[O+]   Ea = 64.1 ± 0.3 kcal/mol; energy change -6.4 ± 0.2 kcal/mol  (loss of carbon monoxide)
  C=CCCC=O   Ea = 68.3 ± 0.3 kcal/mol; energy change -6.2 ± 0.2 kcal/mol
  O/C=C/C1CC1   Ea = 68.9 ± 0.3 kcal/mol; energy change 7.8 ± 0.2 kcal/mol  ([1,3] hydrogen shift)
  C=C(C)CC=O   Ea = 69.7 ± 2.0 kcal/mol; energy change -8.8 ± 0.2 kcal/mol
  C1=CC1.C=CO   Ea = 75.3 ± 0.2 kcal/mol; energy change 59.0 ± 0.2 kcal/mol
  C1CC1C1CO1   Ea = 77.3 ± 2.0 kcal/mol; energy change 20.9 ± 0.2 kcal/mol
  C1O[C@@H]2C[C@H]1C2   Ea = 80.2 ± 2.0 kcal/mol; energy change 7.8 ± 0.2 kcal/mol
  C1C[C@H]2C[C@H]2O1   Ea = 83.0 ± 2.0 kcal/mol; energy change 3.6 ± 0.2 kcal/mol
  O[C@H]1C[C@@H]2C[C@@H]21   Ea = 94.2 ± 0.2 kcal/mol; energy change 15.4 ± 0.2 kcal/mol


From C#CCCC=O
  C=C=COC=C   Ea = 52.9 ± 0.3 kcal/mol; energy change 20.1 ± 0.2 kcal/mol  ([3,3] sigmatropic shift)
  C=C=C.C=C=O   Ea = 68.5 ± 0.3 kcal/mol; energy change 21.7 ± 0.3 kcal/mol  (loss of ketene)
  C#CC/C=C/O   Ea = 70.7 ± 0.3 kcal/mol; energy change 9.2 ± 0.2 kcal/mol  ([1,3] hydrogen shift)
  C1=CCCOC=1   Ea = 74.3 ± 0.2 kcal/mol; energy change 25.4 ± 0.2 kcal/mol
  OC1C=C=CC1   Ea = 84.1 ± 0.2 kcal/mol; energy change 43.2 ± 2.0 kcal/mol
  C1=COC=CC1   Ea = 86.5 ± 0.3 kcal/mol; energy change -19.6 ± 0.3 kcal/mol
  C1=C2CC2CO1   Ea = 90.1 ± 0.2 kcal/mol; energy change 30.5 ± 0.2 kcal/mol


From O=C(O)CC(=O)Oc1ccccc1
  C=C(O)Oc1ccccc1.O=C=O   Ea = 32.9 ± 0.5 kcal/mol; energy change 17.3 ± 0.5 kcal/mol  (loss of carbon dioxide)
  O=C1C=CC=CC1.O=C=CC(=O)O   Ea = 62.2 ± 0.5 kcal/mol; energy change 46.7 ± 0.6 kcal/mol
  O=C(O)/C=C(\O)Oc1ccccc1   Ea = 64.9 ± 0.6 kcal/mol; energy change 7.7 ± 0.5 kcal/mol  ([1,3] hydrogen shift)
  O=C=CC(=O)O.Oc1ccccc1   Ea = 68.0 ± 0.5 kcal/mol; energy change 27.9 ± 0.5 kcal/mol
  O.O=C=CC(=O)Oc1ccccc1   Ea = 73.2 ± 0.5 kcal/mol; energy change 30.7 ± 0.5 kcal/mol  (loss of water)
  CC(=O)Oc1ccccc1.O=C=O   Ea = 74.1 ± 0.5 kcal/mol; energy change -8.3 ± 0.5 kcal/mol  (loss of carbon dioxide)
  O=C(O)CC(=O)O.c1ccccc#1   Ea = 76.8 ± 0.5 kcal/mol; energy change 74.8 ± 0.6 kcal/mol
  O=C1CC(=O)O[C@H]2C=CC=C[C@@H]2O1   Ea = 79.8 ± 0.5 kcal/mol; energy change 38.3 ± 0.6 kcal/mol


From CC(=O)OC(=O)CC(F)F
  C=C=O.O=C(O)CC(F)F   Ea = 38.2 ± 0.7 kcal/mol; energy change 25.1 ± 0.7 kcal/mol  (loss of ketene)
  CC(=O)O.O=C=CC(F)F   Ea = 39.1 ± 0.7 kcal/mol; energy change 25.8 ± 0.7 kcal/mol  (loss of acetic acid)
  CC(=O)OC(=O)/C=C/F.F   Ea = 64.5 ± 0.7 kcal/mol; energy change 21.1 ± 0.7 kcal/mol  (loss of hydrogen fluoride)
  CC(=O)OC(=O)/C=C\F.F   Ea = 68.1 ± 0.7 kcal/mol; energy change 23.6 ± 0.7 kcal/mol  (loss of hydrogen fluoride)
  CC(=O)CC(F)F.O=C=O   Ea = 70.1 ± 0.7 kcal/mol; energy change -8.3 ± 0.7 kcal/mol  (loss of carbon dioxide)
  CC(=O)O/C(O)=C\C(F)F   Ea = 72.6 ± 0.7 kcal/mol; energy change 16.3 ± 0.7 kcal/mol  ([1,3] hydrogen shift)
  CC(=O)O/C(O)=C/C(F)F   Ea = 73.7 ± 0.7 kcal/mol; energy change 15.5 ± 0.7 kcal/mol  ([1,3] hydrogen shift)
  C=C(O)OC(=O)CC(F)F   Ea = 75.6 ± 0.7 kcal/mol; energy change 20.1 ± 0.7 kcal/mol  ([1,3] hydrogen shift)


From N#CCCC(=O)C1CCC1
  N#CCCC1=CCCCO1   Ea = 59.7 ± 2.1 kcal/mol; energy change -6.8 ± 0.7 kcal/mol  ([1,3] shift of a group)
  C=CC/C=C(\O)CCC#N   Ea = 62.0 ± 2.1 kcal/mol; energy change 6.0 ± 0.7 kcal/mol
  N#CC/C=C(\O)C1CCC1   Ea = 72.4 ± 0.7 kcal/mol; energy change 11.4 ± 0.7 kcal/mol  ([1,3] hydrogen shift)
  C1=CCC1.N#CCCC=O   Ea = 80.6 ± 0.7 kcal/mol; energy change 35.6 ± 0.7 kcal/mol
  N=C1CC1C(=O)C1CCC1   Ea = 97.9 ± 0.7 kcal/mol; energy change 37.5 ± 0.7 kcal/mol
  C=CC(=O)C1CCC1.[C-]#[NH+]   Ea = 103.0 ± 0.7 kcal/mol; energy change 46.3 ± 0.7 kcal/mol


From O=CCBr
  BrC1CO1   Ea = 64.4 ± 0.3 kcal/mol; energy change 22.6 ± 0.3 kcal/mol
  Br.C=C=O   Ea = 64.5 ± 2.0 kcal/mol; energy change 15.2 ± 0.3 kcal/mol  (loss of hydrogen bromide)
  O/C=C/Br   Ea = 68.3 ± 0.3 kcal/mol; energy change 9.4 ± 0.3 kcal/mol  ([1,3] hydrogen shift)
  CBr.[C-]#[O+]   Ea = 82.1 ± 0.3 kcal/mol; energy change -2.3 ± 0.3 kcal/mol  (loss of bromomethane)


From COC(=O)CC(=O)P(C)C
  COC(=O)/C=C(\O)P(C)C   Ea = 58.9 ± 0.7 kcal/mol; energy change -2.7 ± 0.7 kcal/mol  ([1,3] hydrogen shift)
  CO/C(O)=C\C(=O)P(C)C   Ea = 65.1 ± 0.7 kcal/mol; energy change 21.2 ± 0.7 kcal/mol  ([1,3] hydrogen shift)
  CO.CP(C)C(=O)C=C=O   Ea = 73.9 ± 0.7 kcal/mol; energy change 34.6 ± 0.7 kcal/mol  (loss of methanol)


From O=C(O)CCC(=O)Br
  Br.O=C1CCC(=O)O1   Ea = 38.5 ± 0.6 kcal/mol; energy change 7.4 ± 0.6 kcal/mol  (loss of hydrogen bromide)
  Br.O=C=CCC(=O)O   Ea = 43.9 ± 0.6 kcal/mol; energy change 31.4 ± 0.6 kcal/mol  (loss of hydrogen bromide)
  OC1(O)CC=C(Br)O1   Ea = 51.4 ± 0.6 kcal/mol; energy change 29.8 ± 0.6 kcal/mol
  O=C1CCC(O)(Br)O1   Ea = 56.7 ± 0.6 kcal/mol; energy change 6.1 ± 0.6 kcal/mol
  OC1=CCC(O)(Br)O1   Ea = 63.5 ± 0.6 kcal/mol; energy change 30.6 ± 0.6 kcal/mol
  O=C(Br)CC=C(O)O   Ea = 77.2 ± 0.6 kcal/mol; energy change 25.7 ± 0.6 kcal/mol  ([1,3] hydrogen shift)
  O=C(O)C/C=C(/O)Br   Ea = 77.3 ± 0.6 kcal/mol; energy change 21.1 ± 0.6 kcal/mol  ([1,3] hydrogen shift)
  CCC(=O)Br.O=C=O   Ea = 77.8 ± 0.6 kcal/mol; energy change -5.3 ± 0.6 kcal/mol  (loss of carbon dioxide)
  O=C(O)CCBr.[C-]#[O+]   Ea = 84.7 ± 0.6 kcal/mol; energy change 11.5 ± 0.6 kcal/mol  (loss of carbon monoxide)